Computed reactions and barriers (gas phase, electronic energies; relative to separate molecules; products apart, ions in contact; closed-shell steps only; machine-learned potential)

reactant: C#C[C:1](SN)=[CH2:2].F[PH:4]C=[O:3]
product: C#C[C:1](SN)([CH3:2])[O:3]/C=[P:4]/F
bonds: broken P4–H5; formed C1–O3, C2–H5
barrier: 20.9 ± 0.7 kcal/mol
reaction energy: -12.1 ± 0.7 kcal/mol

reactant: FP[CH:4]=[O:3].NSC(C#[CH:1])=[CH2:2]
product: NSC1=C=[CH:1][O:3][CH:4](PF)[CH2:2]1
bonds: formed C1–O3, C2–C4
barrier: 25.0 ± 0.7 kcal/mol
reaction energy: -10.7 ± 0.7 kcal/mol

reactant: FP[CH:4]=[O:3].NSC(C#[CH:1])=[CH2:2]
product: NSC1=C=[CH:1][CH:4](PF)[O:3][CH2:2]1
bonds: formed C1–C4, C2–O3
barrier: 25.8 ± 0.7 kcal/mol
reaction energy: -6.6 ± 0.7 kcal/mol

reactant: C=C(SN)[C:2]#[CH:1].O=C[PH:3]F
product: C=C(SN)[C:2](=[CH2:1])[P:3](F)C=O
bonds: broken P3–H4; formed C1–H4, C2–P3
barrier: 27.3 ± 0.7 kcal/mol
reaction energy: -46.8 ± 0.7 kcal/mol

reactant: C#CC(SN)=[CH2:1].O=[CH:2]PF
product: C#C/C(=[S+]/N)[CH3:1].[O-][C:2]#[PH]F
bonds: broken C2–H3; formed C1–H3
barrier: 31.8 ± 2.1 kcal/mol
reaction energy: 29.0 ± 2.1 kcal/mol

reactant: C[Si](C)(Cl)[CH2:1]F.[BH3:2]
product: C[Si](C)(Cl)[CH:1](F)[BH2:2].[H:3][H:4]
bonds: broken C1–H3, B2–H4; formed C1–B2, H3–H4
barrier: 18.0 ± 0.5 kcal/mol
reaction energy: -1.4 ± 0.5 kcal/mol

reactant: C[Si](C)(Cl)[CH2:1][F:2].[BH3:3]
product: C[Si](C)(Cl)[CH3:1].[F:2][BH2:3]
bonds: broken C1–F2, B3–H4; formed C1–H4, F2–B3
barrier: 31.4 ± 0.5 kcal/mol
reaction energy: -63.6 ± 0.5 kcal/mol

reactant: NP/[N:3]=[CH:4]/F.OP[C:2]#C[NH2:1]
product: NP[NH:3][CH:4](F)[C:2](=C=[NH:1])PO
bonds: broken N1–H5; formed C2–C4, H5–N3
barrier: 19.0 ± 0.7 kcal/mol
reaction energy: -35.9 ± 0.7 kcal/mol

reactant: C=C1C[CH:2]([O:3][SiH3:4])[CH2:1]1
product: C=C(C[CH:2]=[O:3])[CH2:1][SiH3:4]
bonds: broken C1–C2, O3–Si4; formed C1–Si4
barrier: 67.9 ± 0.5 kcal/mol
reaction energy: 7.0 ± 0.5 kcal/mol

reactant: C=C1C[CH:1]([O:2][SiH3:3])C1
product: C=C1C[C:1](=[O:2])C1.[SiH4:3]
bonds: broken C1–H4, O2–Si3; formed Si3–H4
barrier: 74.1 ± 0.5 kcal/mol
reaction energy: 38.3 ± 0.5 kcal/mol

reactant: C=C1C[CH:1]([O:2][SiH3:3])C1
product: C=C1C[CH2:1]C1.[O:2]=[SiH2:3]
bonds: broken C1–O2, Si3–H4; formed C1–H4
barrier: 88.0 ± 0.5 kcal/mol
reaction energy: 28.4 ± 0.5 kcal/mol

reactant: BC[C@H](C)C[C@@H:1]([SH:2])[Cl:3]
product: BCC(C)C[CH:1]=[S:2].[ClH:3]
bonds: broken C1–Cl3, S2–H4; formed Cl3–H4
barrier: 42.4 ± 0.6 kcal/mol
reaction energy: 14.7 ± 0.6 kcal/mol

reactant: BC[C@H](C)C[C@@H:1]([SH:2])[Cl:3]
product: BCC(C)C[CH-:1][SH+:2][Cl:3]
bonds: broken C1–Cl3; formed S2–Cl3
barrier: 47.1 ± 0.6 kcal/mol
reaction energy: 32.2 ± 0.6 kcal/mol

reactant: C[C@@H](C[BH2:1])[CH2:2][C@H:3](Cl)[SH:4]
product: CC(C[BH2-:1][SH2+:4])/[CH:2]=[CH:3]/Cl
bonds: broken C2–H5, C3–S4; formed B1–S4, S4–H5
barrier: 71.5 ± 2.1 kcal/mol
reaction energy: 9.8 ± 0.6 kcal/mol

reactant: BC[C@@H](C)[CH2:1][C@@H:2](Cl)[SH:3]
product: BCC(C)[CH3:1].Cl[CH:2]=[S:3]
bonds: broken C1–C2, S3–H4; formed C1–H4
barrier: 83.1 ± 0.6 kcal/mol
reaction energy: 22.1 ± 0.6 kcal/mol

reactant: CCC(O)(CC)[C:1](C)([CH3:2])[SH:3]
product: CCC(O)(CC)[C:1](C)=[CH2:2].[SH2:3]
bonds: broken C1–S3, C2–H4; formed S3–H4
barrier: 69.0 ± 0.8 kcal/mol
reaction energy: 19.0 ± 0.7 kcal/mol

reactant: CC[C:1](O)(CC)[C:2](C)(C)[SH:3]
product: CC[CH:1](O)CC.C[C:2](C)=[S:3]
bonds: broken C1–C2, S3–H4; formed C1–H4
barrier: 72.4 ± 0.7 kcal/mol
reaction energy: 17.9 ± 0.7 kcal/mol

reactant: CC[C:1](CC)([OH:2])[C:3](C)(C)S
product: CC[C:1](CC)=[O:2].C[CH:3](C)S
bonds: broken C1–C3, O2–H4; formed C3–H4
barrier: 84.7 ± 0.7 kcal/mol
reaction energy: 6.5 ± 0.7 kcal/mol

reactant: CC[C:2](C(C)(C)S)([CH2:1]C)[OH:3]
product: CC[C:2](C(C)(C)S)=[O:3].C[CH3:1]
bonds: broken C1–C2, O3–H4; formed C1–H4
barrier: 85.7 ± 0.7 kcal/mol
reaction energy: 5.7 ± 0.7 kcal/mol

reactant: CC[C:2](O)([CH2:1]C)[C:3](C)(C)S
product: CC/[C:2](O)=[CH:1]/C.C[CH:3](C)S
bonds: broken C1–H4, C2–C3; formed C3–H4
barrier: 102.3 ± 0.7 kcal/mol
reaction energy: 17.7 ± 0.7 kcal/mol